Easiest reactions found, calculated (electronic energies, gas phase; products apart; closed-shell steps only; from a machine-learned potential)

reactant: C/C(C=C=N)=N\OC(C)PS
product: C/C1=C/C(=N)SPC(C)ON1
barrier: 17.4 ± 0.8 kcal/mol
reaction energy: -8.4 ± 0.8 kcal/mol

reactant: C/C(C=C=N)=N\OC(C)PS
product: C/C(=C/C#N)NOC(C)PS
barrier: 32.2 ± 0.8 kcal/mol
reaction energy: -14.2 ± 0.8 kcal/mol

reactant: C/C(C=C=N)=N\OC(C)PS
product: CC1=CC(=N)P(S)C(C)ON1
barrier: 44.0 ± 0.8 kcal/mol
reaction energy: -16.4 ± 0.8 kcal/mol

reactant: O[C@H]1OC[C@@H]2C[C@H]2O1
product: C=CCC=O.O=CO
barrier: 16.3 ± 0.4 kcal/mol
reaction energy: -44.7 ± 0.4 kcal/mol

reactant: O[C@H]1OC[C@@H]2C[C@H]2O1
product: O=COC[C@@H]1C[C@H]1O
barrier: 26.8 ± 0.3 kcal/mol
reaction energy: -43.0 ± 0.4 kcal/mol

reactant: O[C@H]1OC[C@@H]2C[C@H]2O1
product: C=C1CCOC(O)O1
barrier: 33.2 ± 2.0 kcal/mol
reaction energy: -50.0 ± 0.4 kcal/mol

reactant: ClC1(Br)CCOC1
product: BrC1=COCC1.Cl
barrier: 58.1 ± 0.5 kcal/mol
reaction energy: +14.5 ± 0.5 kcal/mol

reactant: ClC1(Br)CCOC1
product: BrC1=CCOC1.Cl
barrier: 59.5 ± 0.5 kcal/mol
reaction energy: +16.6 ± 0.5 kcal/mol

reactant: ClC1(Br)CCOC1
product: Cl[C@H]1CCO[C@H]1Br
barrier: 64.3 ± 0.5 kcal/mol
reaction energy: -5.3 ± 0.5 kcal/mol

reactant: ClC1(Br)CCOC1
product: Cl[C@H]1OCC[C@H]1Br
barrier: 68.0 ± 0.5 kcal/mol
reaction energy: -5.7 ± 0.5 kcal/mol

reactant: ClC1(Br)CCOC1
product: Cl[C@H]1COC[C@H]1Br
barrier: 69.3 ± 0.5 kcal/mol
reaction energy: -0.3 ± 0.5 kcal/mol

reactant: ClC1(Br)CCOC1
product: C=CC(Cl)(Br)CO
barrier: 79.0 ± 0.5 kcal/mol
reaction energy: +7.3 ± 0.5 kcal/mol

reactant: ClC1(Br)CCOC1
product: CCC(Cl)(Br)C=O
barrier: 83.5 ± 2.1 kcal/mol
reaction energy: -3.8 ± 0.5 kcal/mol

reactant: CN(O)C#CCN(C)N(C)C
product: C=[N+](O)/[C-]=C/CN(C)N(C)C
barrier: 61.8 ± 0.8 kcal/mol
reaction energy: +21.6 ± 0.8 kcal/mol

reactant: CN(O)C#CCN(C)N(C)C
product: C=NC.CNCC#CN(C)O
barrier: 67.5 ± 0.8 kcal/mol
reaction energy: -2.8 ± 0.8 kcal/mol